[3+2] cycloaddition, calculated barrier and reaction energy (gas phase, electronic energies; relative to separate molecules; from a machine-learned potential, ±0.7 kcal/mol)

(barrier, reaction energy; kcal/mol)
- CN(C)/C=C/S(C)(=O)=O.O=[O+][O-] → CN(C)[C@H]1OOO[C@@H]1S(C)(=O)=O: 0, -48
- C[Si](C)(C)C=C=O.O=[O+][O-] → C[Si](C)(C)C1OOOC1=O: 8, -60
- C=[O+][O-].O=C=CC1CC1 → O=C1COOC1C1CC1: 9, -68
- C#[N+][O-].CN(C)/C=C/Cl → CN(C)[C@H]1ON=C[C@@H]1Cl: 10, -46
- C#[N+][O-].C=CN(C)C → CN(C)C1CC=NO1: 11, -47
- C=[N+](C)[O-].CC#CC=C=O → CC1=C(C=C=O)CN(C)O1: 14, -47
- C#[N+][O-].CN(C)/C=C/C(N)=O → CN(C)/C=C/C1(N)OC=NO1: 20, -19
- O=C=CO.O=[N+]([O-])O → O=C1ON(O)OC1O: 27, -39
- CN=[N+]=[N-].N#Cc1ccc(C=C=O)cc1 → CN1N=N/C(=C\c2ccc(C#N)cc2)O1: 32, 8
- Cc1ccc(C=C=O)cc1.[N-]=[N+]=N → CC1=C[C@H]2N=NN[C@@]2(C=C=O)C=C1: 39, 10